Lowest calculated barriers found (gas phase, electronic energies; reactants and products apart; machine-learned potential, ±0.8 kcal/mol)

reaction, barrier, reaction energy (kcal/mol)
CCO.ClC/C=C\Br>>CCOC(CCl)CBr  53.6  -19.4
CCO.ClC/C=C\Br>>CCOC(Br)CCCl  54.8  -24.1
C=[O+][O-].N/C=C/CCl>>OOCN/C=C/CCl  -4.9  -51.1
C=[O+][O-].N/C=C/CCl>>N[C@H]1COO[C@@H]1CCl  1.9  -62.6
C=[O+][O-].N/C=C/CCl>>C=O.N/C=C/C[Cl+][O-]  19.4  -10.7
C=[O+][O-].N/C=C\CCl>>N[C@H]1OOC[C@H]1CCl  -3.3  -65.3
C=[O+][O-].N/C=C\CCl>>N[C@H]1COO[C@H]1CCl  1.7  -60.2
FC(F)(F)O/C=C/CCl.O=CO>>O=COC(CCCl)OC(F)(F)F  34.5  -19.5
FC(F)(F)O/C=C/CCl.O=CO>>O=COC(CCl)COC(F)(F)F  40.2  -16.1
FC(F)(F)O/C=C/CCl.O=CO>>OC(O)C(/C=C\Cl)OC(F)(F)F  44.3  -2.2
FC(F)(F)O/C=C/CCl.O=CO>>OC(O)C(/C=C/Cl)OC(F)(F)F  47.2  -0.8
FC(F)(F)O/C=C/CCl.O=CO>>O=C[C@H](CCl)[C@H](O)OC(F)(F)F  56.9  -10.8
FC(F)(F)O/C=C/CCl.O=CO>>OCOC(/C=C/Cl)OC(F)(F)F  57.7  6.5
FC(F)(F)O/C=C/CCl.O=CO>>OC(O)/C(=C\CCl)OC(F)(F)F  76.4  1.6
FC(F)(F)O/C=C/CCl.O=CO>>OC(O)/C(=C\OC(F)(F)F)CCl  77.9  -2.2
ClC/C=C/c1cccs1.O=CO>>O=COC(CCCl)c1cccs1  34.4  -11.7
ClC/C=C/c1cccs1.O=CO>>O=COC(CCl)Cc1cccs1  37.8  -12.8
ClC/C=C/c1cccs1.O=CO>>O=COC1C=C(/C=C/CCl)SC1  40.3  4.0
ClC/C=C/c1cccs1.O=CO>>O[C@H]1O[C@H](CCl)C=C2SC=C[C@@H]21  41.6  9.9
ClC/C=C/c1cccs1.O=CO>>O=COC1(/C=C/CCl)CC=CS1  42.4  11.4
ClC/C=C/c1cccs1.O=CO>>O[C@H]1O[C@H]2C=C[C@]1(/C=C/CCl)S2  50.6  29.3
ClC/C=C/c1cccs1.O=CO>>O=C(O)C(/C=C1\CC=CS1)CCl  53.0  -4.9
ClC/C=C/c1ccco1.O=CO>>O[C@H]1O[C@@H](CCl)C=C2OC=C[C@H]21  38.5  9.2
ClC/C=C/c1ccco1.O=CO>>O[C@H]1O[C@H]2C=COC2=C[C@H]1CCl  40.1  12.6
ClC/C=C/c1ccco1.O=CO>>O=COC(CCl)Cc1ccco1  40.3  -13.7